Computed barriers for different R in [R]C1CN1 ([1,2] hydrogen shift) (gas phase, electronic energies; closed-shell steps only; lowest routes found; from a machine-learned potential)

R = difluoromethyl: FC(F)C1CN1 → FC(F)[C-]1C[NH2+]1

barrier, kcal/mol
FC(F)C1CN1 → FC(F)[C-]1C[NH2+]1: 64.3 ± 0.4
FC(F)(F)c1ccc(C2CN2)cc1 → FC(F)(F)c1ccc([C-]2C[NH2+]2)cc1: 64.6 ± 0.9
c1cc(C2CN2)ccn1 → C1=CC(=C2C[NH2+]2)C=C[N-]1: 64.7 ± 0.6
FC(F)(F)C1CN1 → FC(F)(F)[C-]1C[NH2+]1: 65.1 ± 0.5
C1CN1 → [CH-]1C[NH2+]1: 66.1 ± 0.2